Calculated reactions (gas phase, electronic energies; relative to separate molecules; from a machine-learned potential, ±0.5 kcal/mol)

From C=CC=C.CC(=O)O/C=C/O
* C=C[C@H](C)[C@@H](C=O)OC(C)=O, barrier 28.7 kcal/mol
* C=CC(C)OC(=C)O/C=C/O, barrier 50.0 kcal/mol
* C=C=CCC(C)(O)O/C=C/O, barrier 55.9 kcal/mol

* * *

From C=C/C=C/OC.CC(=O)/C=C\O
* CO[C@H]1C=CC[C@@H](O)[C@H]1C(C)=O, barrier 23.0 kcal/mol

* * *

From C=C/C=C/OC.O/C=C/CO
* C=CC[C@H](OC)[C@@H](C=O)CO, barrier 32.9 kcal/mol
* C=C[C@H](COC)[C@H](O)/C=C/O, barrier 40.4 kcal/mol
* CO/C=C/C(C)O/C=C/CO, barrier 41.6 kcal/mol